Substituent effects on [R]C1CCOC1=O, computed (gas phase, no zero-point energy; closed-shell steps only; lowest routes found)

R = aminomethyl: NCC1CCOC1=O → NCC(C=O)CC=O

barrier, kcal/mol
O=C1OCCC1CO → O=CCC(C=O)CO: 80.4 ± 0.3
C#CCC1CCOC1=O → C#CCC(C=O)CC=O: 82.6 ± 0.4
O=C1OCCC1Oc1ccccc1 → O=CCC(C=O)Oc1ccccc1: 80.0 ± 0.5
O=C1OCCC1CCO → O=CCC(C=O)CCO: 83.9 ± 0.4
O=C1OCCC1[SiH3] → O=CCC([SiH3])C=O: 81.5 ± 0.5
CC(=O)OC1CCOC1=O → CC(=O)OC(C=O)CC=O: 82.1 ± 0.4
O=C1OCCC1O → O=CCC(O)C=O: 82.0 ± 0.3
CSC1CCOC1=O → CSC(C=O)CC=O: 81.3 ± 0.6
CC(=O)NC1CCOC1=O → CC(=O)NC(C=O)CC=O: 85.8 ± 0.7
NCC1CCOC1=O → NCC(C=O)CC=O: 82.7 ± 0.6
O=C1OCCC1S → O=CCC(S)C=O: 83.5 ± 0.5
O=C1OCC[C@H]1[C@H]1CO1 → O=CC[C@H](C=O)[C@H]1CO1: 81.9 ± 0.4
NC(=O)C1CCOC1=O → NC(=O)C(C=O)CC=O: 85.1 ± 0.6
O=C(O)CC1CCOC1=O → O=CCC(C=O)CC(=O)O: 83.7 ± 0.4
CC(=O)CC1CCOC1=O → CC(=O)CC(C=O)CC=O: 83.1 ± 0.4
C[Si](C)(C)C1CCOC1=O → C[Si](C)(C)C(C=O)CC=O: 80.9 ± 0.7
C=CCC1CCOC1=O → C=CCC(C=O)CC=O: 81.3 ± 0.4
O=C1OCCC1B(O)O → O=CCC(C=O)B(O)O: 84.4 ± 0.6